Easiest computed reactions found for C[SiH2]Cl, by partner (electronic energies, gas phase; reactants and products apart)

| partner | products | barrier (kcal/mol) | reaction energy (kcal/mol) |
|---|---|---|---|
| water | C[SiH2]O.Cl | 20.3 ± 0.3 | 2.4 ± 0.3 |
| cyclopentadiene | C[Si@H](Cl)[C@@H]1C=CCC1 | 28.5 ± 0.6 | -28.1 ± 0.6 |
| 2-methoxybutadiene | C/C=C(\C[SiH](C)Cl)OC | 31.3 ± 0.6 | -32.5 ± 0.6 |
| N,N-dimethylvinylamine | CN(C)CC[SiH](C)Cl | 37.7 ± 0.6 | -29.6 ± 0.6 |
| hydroxylamine | C[SiH2]O.NCl | 39.5 ± 0.3 | -11.5 ± 0.3 |
| pyridine | C[SiH](Cl)N1C=CC=CC1 | 40.5 ± 0.6 | -14.0 ± 0.6 |